O=C(O)C1CN1 with 15 partners: lowest computed barriers found (gas phase, no zero-point energy; reactants and products apart; from a machine-learned potential, ±0.7 kcal/mol)

N,N-dimethylvinylamine: C[C@@H](OC(=O)[C@@H]1CN1)N(C)C, barrier 12.6 kcal/mol, ΔE -17.7 kcal/mol
formic acid: O=C(OC(O)O)C1CN1, barrier 13.3 kcal/mol, ΔE -0.1 kcal/mol
acetic acid: CC(O)(O)OC(=O)C1CN1, barrier 16.1 kcal/mol, ΔE 3.0 kcal/mol
methylborane: CBO.O=CC1CN1, barrier 16.6 kcal/mol, ΔE -29.2 kcal/mol
diazomethane: O[C@@]1([C@H]2CN2)CN=NO1, barrier 22.4 kcal/mol, ΔE 6.8 kcal/mol
vinyl alcohol: O=CCC(O)(O)C1CN1, barrier 31.1 kcal/mol, ΔE -7.3 kcal/mol
imidazole: O=C(O[C@@H]1CN=CN1)[C@@H]1CN1, barrier 35.0 kcal/mol, ΔE 2.3 kcal/mol
phenol: O=C1C=CC=C[C@@H]1C(O)(O)[C@@H]1CN1, barrier 35.1 kcal/mol, ΔE 18.1 kcal/mol
hydrazine: NNC(=O)C1CN1.O, barrier 35.9 kcal/mol, ΔE -7.3 kcal/mol
hydroxylamine: ONC(O)(O)C1CN1, barrier 36.2 kcal/mol, ΔE -0.4 kcal/mol
2-methoxybutadiene: COC1=CCO[C@@](O)([C@@H]2CN2)C1, barrier 37.0 kcal/mol, ΔE -7.7 kcal/mol
1,3-butadiene: O[C@@]1([C@@H]2CN2)CC=CCO1, barrier 40.4 kcal/mol, ΔE -7.3 kcal/mol
ethanol: CCOC(O)(O)C1CN1, barrier 40.5 kcal/mol, ΔE 1.0 kcal/mol
furan: O=C(O[C@@H]1CC=CO1)[C@H]1CN1, barrier 40.9 kcal/mol, ΔE -1.6 kcal/mol
boron trifluoride: O=C(O)/C=[NH+]\C[B-](F)(F)F, barrier 53.7 kcal/mol, ΔE 6.3 kcal/mol